Loss of hydrogen cyanide, calculated (gas phase, electronic energies; products apart; closed-shell steps only; from a machine-learned potential)

(barrier, reaction energy; kcal/mol)
C=NO[Si@@H]1C[C@H](O)N1 | C#N.O[C@H]1C[Si@@H](O)N1 | 60.2 ± 0.6 | -28.2 ± 0.6
C/N=C1\C(=O)OC1(N)C#N | C#N.C/N=C1/C(=N)OC1=O | 98.2 ± 2.1 | 19.7 ± 0.7
N#CC1CCC(=S)/C1=C/N | C#N.N=CC1=CCCC1=S | 51.8 ± 0.7 | 33.3 ± 0.7
C=NC1C(=O)NN=C1C | C#N.Cc1cc(=O)[nH][nH]1 | 49.0 ± 0.7 | 3.7 ± 0.6
C=NOC#CC(S)(CO)CCl | C#N.O=C=CC(S)(CO)CCl | 10.6 ± 0.8 | -58.4 ± 0.8
C/C(=C\Cl)OC=N | C#N.CC(=O)CCl | 36.2 ± 0.5 | -2.4 ± 0.5